Lowest calculated barriers found (gas phase, electronic energies; products apart)

Start: C=CN([SiH2]N)C(N)C(=C)F

| product | reaction energy (kcal/mol) | barrier (kcal/mol) | kind |
|---|---|---|---|
| C/C=N\[SiH2]N.C=C(F)C=N | 17.7 ± 0.7 | 48.2 ± 0.7 |  |
| C=C(F)C=N.C=CN[SiH2]N | 13.7 ± 0.7 | 57.9 ± 2.2 |  |
| N[SiH2]N1CCCC(F)=C1N | -23.6 ± 0.7 | 64.9 ± 0.7 |  |

Start: OCC[C+]1CCCC1

| product | reaction energy (kcal/mol) | barrier (kcal/mol) | kind |
|---|---|---|---|
| [OH2+]CCC1=CCCC1 | 1.4 ± 0.3 | 6.8 ± 0.3 | [1,5] hydrogen shift |